Lowest calculated barriers found (electronic energies, gas phase; products apart; closed-shell steps only)

CP(C)/C=C/C=N

| product | barrier (kcal/mol) | reaction energy (kcal/mol) | kind |
|---|---|---|---|
| CP(C)C1C=CN1 | 51.7 ± 0.5 | 20.8 ± 0.5 | ring closure (ring of 4) |
| C=P(C)=CCC=N | 80.8 ± 2.1 | 37.7 ± 0.5 | [1,4] hydrogen shift |
| CP1CC1/C=C/N | 95.9 ± 2.1 | 5.7 ± 0.5 |  |

N=C/C=C/c1ccc(F)cc1

| product | barrier (kcal/mol) | reaction energy (kcal/mol) | kind |
|---|---|---|---|
| Fc1ccc(C2C=CN2)cc1 | 52.4 ± 0.8 | 24.2 ± 0.8 | ring closure (ring of 4) |
| C#N.C=Cc1ccc(F)cc1 | 74.7 ± 2.2 | 14.2 ± 0.8 | loss of hydrogen cyanide |

O=[N+]([O-])/N=C/C=C/CF

| product | barrier (kcal/mol) | reaction energy (kcal/mol) | kind |
|---|---|---|---|
| [O-][N+]1=NC(/C=C/CF)O1 | 33.8 ± 0.7 | 13.6 ± 0.6 | ring closure (ring of 4) |
| N#C/C=C/CF.O=NO | 42.0 ± 0.7 | -15.0 ± 0.6 |  |

C/N=C\C=C\C#N

| product | barrier (kcal/mol) | reaction energy (kcal/mol) | kind |
|---|---|---|---|
| C=N/C=C\CC#N | 38.0 ± 0.5 | -0.9 ± 0.5 | [1,5] hydrogen shift |
| CN1C=CC1C#N | 56.8 ± 0.5 | 19.9 ± 0.5 | ring closure (ring of 4) |
| C=N[C@H]1C[C@@H]1C#N | 57.5 ± 0.5 | 6.4 ± 0.5 |  |
| C/N=C\C=C=C=N | 108.5 ± 0.5 | 38.7 ± 0.5 |  |

CC(=O)/C=C/C=N\CO

| product | barrier (kcal/mol) | reaction energy (kcal/mol) | kind |
|---|---|---|---|
| CC(=O)C/C=C\N=C/O | 37.9 ± 0.6 | -13.6 ± 0.6 | [1,5] hydrogen shift |
| C=N/C=C\C(O)C(C)=O | 48.8 ± 0.7 | -0.2 ± 0.6 | [1,5] shift of a group |
| C=C(O)/C=C/C=N\CO | 68.0 ± 0.6 | 9.4 ± 0.6 | [1,3] hydrogen shift |
| C=NC=C=CC(C)=O.O | 68.2 ± 0.6 | 26.7 ± 0.7 | loss of water |
| CC(O)=C=C/C=N\CO | 68.9 ± 0.6 | 24.7 ± 0.6 | [1,3] hydrogen shift |

CC(=O)O/C=C\C=N\C1CCC1

| product | barrier (kcal/mol) | reaction energy (kcal/mol) | kind |
|---|---|---|---|
| CC=O.O=CC=C=NC1CCC1 | 61.4 ± 0.8 | 33.5 ± 0.8 | loss of acetaldehyde |
| C=CC(C)/N=C/C=C\OC(C)=O | 79.5 ± 2.2 | -3.5 ± 0.8 |  |

C=C/C=N\c1ccco1

| product | barrier (kcal/mol) | reaction energy (kcal/mol) | kind |
|---|---|---|---|
| C1=CN=C2OC=CC2C1 | 33.3 ± 0.6 | -9.0 ± 0.6 | ring closure (ring of 6) |
| C=C=C/N=C1\CC=CO1 | 49.4 ± 0.6 | 24.5 ± 0.7 | [1,5] hydrogen shift |

C#CC/C=C/C=N\S

| product | barrier (kcal/mol) | reaction energy (kcal/mol) | kind |
|---|---|---|---|
| C#CC/C=C/C=[NH+]\[S-] | 49.8 ± 0.6 | 2.8 ± 0.6 | [1,2] hydrogen shift |
| C=C1CC1C=C=NS | 65.5 ± 0.6 | 16.2 ± 0.6 |  |
| S/N=C\C1C=CC=C1 | 66.1 ± 0.6 | -29.4 ± 0.6 |  |
| C#C/C=N\S.C=C=C | 70.2 ± 0.6 | 39.4 ± 0.6 |  |

C=C/C=N/OC(F)(F)F

| product | barrier (kcal/mol) | reaction energy (kcal/mol) | kind |
|---|---|---|---|
| FC(F)(F)ON1C=CC1 | 44.6 ± 0.6 | 24.9 ± 0.6 | ring closure (ring of 4) |
| C=CC#N.OC(F)(F)F | 56.0 ± 0.6 | -29.6 ± 0.6 |  |
| C=C/N=C/OC(F)(F)F | 71.8 ± 0.7 | -24.9 ± 0.6 |  |
| C=C=CNOC(F)(F)F | 78.3 ± 0.6 | 27.7 ± 0.6 | [1,3] hydrogen shift |

C=C/C=N/C(C)(C)C

| product | barrier (kcal/mol) | reaction energy (kcal/mol) | kind |
|---|---|---|---|
| C=C=CNC(C)(C)C | 68.6 ± 0.6 | 19.5 ± 0.6 | [1,3] hydrogen shift |
| C=CC#N.CC(C)C | 79.3 ± 2.1 | 3.6 ± 0.6 |  |
| C/C=C/N1CC1(C)C | 94.6 ± 0.6 | 15.5 ± 0.6 |  |

N=C/C=C/C(F)F

| product | barrier (kcal/mol) | reaction energy (kcal/mol) | kind |
|---|---|---|---|
| FC(F)C1C=CN1 | 57.1 ± 0.5 | 18.7 ± 0.5 | ring closure (ring of 4) |
| N=CC(F)/C=C/F | 70.4 ± 0.5 | 11.5 ± 0.5 | [1,3] shift of a group |
| F.N=CC=C=CF | 84.1 ± 0.5 | 36.9 ± 0.5 | loss of hydrogen fluoride |
| N/C=C\C=C(F)F | 85.2 ± 0.6 | 3.8 ± 0.5 | [1,5] hydrogen shift |
| F.N=C=C/C=C\F | 98.2 ± 0.5 | 24.3 ± 0.5 | loss of hydrogen fluoride |
| N/C=C/C=C(F)F | 102.8 ± 0.5 | 3.9 ± 0.5 | [1,5] hydrogen shift |
| C#N.C=CC(F)F | 109.4 ± 0.5 | 12.4 ± 0.5 | loss of hydrogen cyanide |

CN(C)/C=C/C=N/CF

| product | barrier (kcal/mol) | reaction energy (kcal/mol) | kind |
|---|---|---|---|
| CN(C)C1C=CN1CF | 34.9 ± 0.6 | 23.4 ± 0.6 | ring closure (ring of 4) |
| [CH2-][NH+](C)/C=C/C=N/CF | 89.0 ± 0.6 | 69.6 ± 0.6 | [1,2] hydrogen shift |